Computed barriers and reaction energies (gas phase, no zero-point energy; reactants and products apart; closed-shell steps only; from a machine-learned potential)

reactant: CC(O)/[C:3](=C\[PH:4]C)C[C:2]#[CH:1]
product: C[C@H](O)[C@@:3]1(/C=[P:4]/C)C[C:2]1=[CH2:1]
bonds: broken P4-H5; formed C1-H5, C2-C3
barrier: 43.2 ± 0.7 kcal/mol
reaction energy: 1.4 ± 0.7 kcal/mol

reactant: CP/C=C(/C[C:2]#[CH:1])C(C)[OH:3]
product: CP/C=C1/C[C:2](=[CH2:1])[O:3]C1C
bonds: broken O3-H4; formed C1-H4, C2-O3
barrier: 57.3 ± 0.7 kcal/mol
reaction energy: -28.2 ± 0.7 kcal/mol

reactant: CP/[CH:4]=C(\C(C)O)[CH2:3][C:2]#[CH:1]
product: CP[C@@H:4]1C([C@H](C)O)=[CH:3][CH:2]=[CH:1]1
bonds: broken C3-H5; formed C1-C4, C2-H5
barrier: 69.5 ± 0.7 kcal/mol
reaction energy: -35.9 ± 0.7 kcal/mol

reactant: C#CC/[C:1](C(C)[OH:3])=[CH:2]/PC
product: C#CC[C@@:1]1([CH2:2]PC)[C@H](C)[O:3]1
bonds: broken O3-H4; formed C1-O3, C2-H4
barrier: 70.3 ± 0.7 kcal/mol
reaction energy: 8.2 ± 0.7 kcal/mol

reactant: C#CC/[C:1](=C/[PH:2]C)C(C)O
product: C#CC[C@H:1](/C=[P:2]\C)[C@H](C)O
bonds: broken P2-H3; formed C1-H3
barrier: 75.3 ± 0.9 kcal/mol
reaction energy: -0.6 ± 0.7 kcal/mol

reactant: C#CC/[C:1](=C/[PH:2]C)C(C)[OH:3]
product: C#CC[C@@H:1](/C=[P:2]/C)[C@H](C)[OH:3]
bonds: broken P2-H4, O3-H5; formed C1-H5, O3-H4
barrier: 80.9 ± 0.7 kcal/mol
reaction energy: 0.6 ± 0.7 kcal/mol

reactant: CC(=[C:1]=N)[CH:2]1C=[C:3]1[CH3:4]
product: C/C([CH:1]=N)=[CH:2]/C=[C:3]=[CH2:4]
bonds: broken C2-C3, C4-H5; formed C1-H5
barrier: 37.4 ± 0.6 kcal/mol
reaction energy: -29.1 ± 0.6 kcal/mol

reactant: CC(=C=[NH:1])[CH:2]1C(C)=[CH:3]1
product: CC(/[CH:2]=C(/C)C#[N:1])=[CH2:3]
bonds: broken N1-H4, C2-C3; formed C3-H4
barrier: 41.2 ± 2.1 kcal/mol
reaction energy: -60.6 ± 0.6 kcal/mol

reactant: C[C:1](=C=[NH:2])C1[CH:3]=[C:4]1C
product: C[C@@:1]1(C#[N:2])[C@@H]2[CH2:3][C@@:4]21C
bonds: broken N2-H5; formed C1-C4, C3-H5
barrier: 44.1 ± 0.6 kcal/mol
reaction energy: -33.8 ± 0.6 kcal/mol

reactant: CC1=CC1[C:1](C)=[C:2]=[NH:3]
product: CC1=C[C@H]1[C@@:1]1(C)[CH:2]=[N:3]1
bonds: broken N3-H4; formed C1-N3, C2-H4
barrier: 64.7 ± 0.6 kcal/mol
reaction energy: 14.9 ± 0.6 kcal/mol

reactant: CCCC(C)(N)/[N:1]=C/[OH:2]
product: CCCC(C)(N)[NH:1]C=[O:2]
bonds: broken O2-H3; formed N1-H3
barrier: 34.7 ± 0.6 kcal/mol
reaction energy: -12.3 ± 0.6 kcal/mol

reactant: CCC[C:1](C)(/N=[CH:3]/O)[NH2:2]
product: CCC/[C:1](C)=N\[CH:3](O)[NH2:2]
bonds: broken C1-N2; formed N2-C3
barrier: 57.6 ± 0.7 kcal/mol
reaction energy: 3.8 ± 0.6 kcal/mol

reactant: C[CH2:1][CH2:2][C:3](C)(N)/N=[CH:4]/O
product: C/[C:3](N)=N\[CH2:4]O.C[CH:1]=[CH2:2]
bonds: broken C1-H5, C2-C3; formed C4-H5
barrier: 62.6 ± 0.6 kcal/mol
reaction energy: 26.2 ± 0.7 kcal/mol

reactant: CCC[C:1](C)([NH2:2])/[N:3]=C/O
product: CCC[C:1](C)=[NH:2].OC=[NH:3]
bonds: broken C1-N3, N2-H4; formed N3-H4
barrier: 63.5 ± 0.6 kcal/mol
reaction energy: 13.8 ± 0.6 kcal/mol

reactant: CCC[C:1](N)([CH3:2])/[N:3]=C/O
product: CCC[C:1](N)=[CH2:2].OC=[NH:3]
bonds: broken C1-N3, C2-H4; formed N3-H4
barrier: 64.8 ± 0.6 kcal/mol
reaction energy: 17.6 ± 0.7 kcal/mol

reactant: NCC(=S)[C:4]#[N:3].NCC[NH:1]C=[S:2]
product: NCC/[N:1]=C/[S:2][C:4](C(=S)CN)=[NH:3]
bonds: broken N1-H5; formed S2-C4, H5-N3
barrier: 24.8 ± 0.8 kcal/mol
reaction energy: 1.6 ± 0.8 kcal/mol

reactant: C/C([O-])=[CH:1]/C(=O)CC(=O)[O:2][CH3:3]
product: CC(=O)[CH:1](C(=O)CC(=O)[O-:2])[CH3:3]
bonds: broken O2-C3; formed C1-C3
barrier: 62.8 ± 0.4 kcal/mol
reaction energy: -17.1 ± 0.4 kcal/mol

reactant: ClC1(C[PH2:3])C[NH:2]C1=[CH2:1]
product: ClC1(C[PH2:3])C[N:2]=C1[CH3:1]
bonds: broken N2-H4, P3-H5; formed C1-H5, P3-H4
barrier: 38.3 ± 0.6 kcal/mol
reaction energy: -6.6 ± 0.6 kcal/mol

reactant: PC[C:2]1([Cl:3])CNC1=[CH2:1]
product: PC[C:2]1=C([CH2:1][Cl:3])NC1
bonds: broken C2-Cl3; formed C1-Cl3
barrier: 50.1 ± 0.6 kcal/mol
reaction energy: 5.6 ± 0.6 kcal/mol

reactant: ClC1(C[PH2:3])CN[C:2]1=[CH2:1]
product: Cl[C@@]12CN[C@@H:2]1[CH2:1][PH:3]C2
bonds: broken P3-H4; formed C1-P3, C2-H4
barrier: 75.2 ± 2.1 kcal/mol
reaction energy: -20.9 ± 0.6 kcal/mol

reactant: C[B:1]1SC(F)=C[CH2:2]1
product: C[BH-:1]1[S+]=C(F)C=[CH:2]1
bonds: broken C2-H3; formed B1-H3
barrier: 27.1 ± 0.5 kcal/mol
reaction energy: 23.0 ± 0.5 kcal/mol

reactant: FC1=[CH:2]CB([CH3:1])S1
product: FC1=[S+][B-](=[CH2:1])C[CH2:2]1
bonds: broken C1-H3; formed C2-H3
barrier: 78.0 ± 0.5 kcal/mol
reaction energy: 43.2 ± 0.5 kcal/mol

reactant: CC(C)=C=[C:1]=C(O)[OH:2]
product: CC(C)=C=[CH:1]C(O)=[O:2]
bonds: broken O2-H3; formed C1-H3
barrier: 33.8 ± 0.3 kcal/mol
reaction energy: -36.1 ± 0.3 kcal/mol

reactant: CC(C)=C=C=[C:1]([OH:2])[OH:3]
product: CC(C)=C=C=[C:1]=[O:2].[OH2:3]
bonds: broken C1-O3, O2-H4; formed O3-H4
barrier: 47.6 ± 0.3 kcal/mol
reaction energy: 7.3 ± 0.3 kcal/mol